Ring opening: 12 computed examples (electronic energies, gas phase; from a machine-learned potential)

barrier in kcal/mol
CCC1=CN(C)[C@H]2C[C@@H]12>>CCC1=CCC=[N+](C)[CH-]1  12.9 ± 0.6
C=C(SC)C1ONS1>>C=C(/C=[S+]/N[O-])SC  39.8 ± 2.1
O=C=C1SCC=C1Cl>>C=C/C(Cl)=C(\[S-])C#[O+]  32.9 ± 0.6
N/C=C/C1=CN1>>[NH-]C=C=CC=[NH2+]  15.2 ± 0.4
S=C=C=C=NC1CNO1>>[O-]NC/C=N/C#CC#[S+]  37.2 ± 2.1
C1=NP2NC=C1O2>>N=Cc1cnpo1  3.4 ± 0.6
C1=NN2CN12>>C1=NCN=N1  18.4 ± 2.0
C1=CSNO1>>N=[S+]/C=C\[O-]  10.8 ± 0.4
C=C1O[C@]2(C)N[C@@H]2C1=C>>C=C1[CH-][NH+]=C(C)OC1=C  50.3 ± 2.1
CC1=COC(N)N=N1>>C/C(C=O)=N/N=C/N  13.0 ± 0.6
CC1=C(CF)SC1>>C=C(C)C(=S)CF  28.2 ± 0.5
C[C@]12CCC1=N[C@@]2(Cl)CN>>CC1=C(/N=C(/Cl)CN)CC1  21.5 ± 0.7